Easiest reactions found, calculated (gas phase, no zero-point energy; reactants and products apart; closed-shell steps only; machine-learned potential)

C=NC(C)(N)/C=C/F
→ C#N.C/C(N)=C\CF: barrier 176 ± 3 kJ/mol, energy change -5 ± 2 kJ/mol  (loss of hydrogen cyanide)
→ C#N.C/C(N)=C/CF: barrier 192 ± 3 kJ/mol, energy change -12 ± 2 kJ/mol  (loss of hydrogen cyanide)
→ C=NC(F)/C=C(/C)N: barrier 238 ± 9 kJ/mol, energy change -44 ± 2 kJ/mol  ([1,3] shift of a group)
→ C=N.CC(=N)/C=C/F: barrier 265 ± 2 kJ/mol, energy change +58 ± 2 kJ/mol
→ C=NC(=C)/C=C/F.N: barrier 309 ± 2 kJ/mol, energy change +57 ± 2 kJ/mol  (loss of ammonia)
→ C#CC(C)(N)N=C.F: barrier 328 ± 2 kJ/mol, energy change +105 ± 2 kJ/mol  (loss of hydrogen fluoride)
→ C=CF.C=NC(C)=N: barrier 378 ± 2 kJ/mol, energy change +62 ± 2 kJ/mol

N#CC1=NC[C@H]2C[C@@H]12
→ C=C/C=C(/C#N)N=C: barrier 227 ± 9 kJ/mol, energy change +31 ± 2 kJ/mol
→ N#CC1=CCCC=N1: barrier 228 ± 2 kJ/mol, energy change -42 ± 2 kJ/mol
→ N#CC1=CCC=CN1: barrier 257 ± 2 kJ/mol, energy change -50 ± 2 kJ/mol
→ N#CC1=CC=CCN1: barrier 307 ± 2 kJ/mol, energy change -38 ± 2 kJ/mol
→ N=C=C1N=C[C@H]2C[C@@H]12: barrier 416 ± 2 kJ/mol, energy change +102 ± 2 kJ/mol  ([1,5] hydrogen shift)

C=C=C(Br)C(=O)CC
→ C#C/C(Br)=C(\O)CC: barrier 192 ± 2 kJ/mol, energy change +34 ± 2 kJ/mol  ([1,5] hydrogen shift)
→ C=C=C(Br)/C(O)=C/C: barrier 311 ± 2 kJ/mol, energy change +40 ± 2 kJ/mol  ([1,3] hydrogen shift)
→ CC#CBr.CC=C=O: barrier 316 ± 2 kJ/mol, energy change +146 ± 2 kJ/mol
→ C=C=C(CC)C(=O)Br: barrier 376 ± 3 kJ/mol, energy change -34 ± 2 kJ/mol

N#CC1(Br)CN1
→ C=[NH+][C-](Br)C#N: barrier 160 ± 2 kJ/mol, energy change +56 ± 2 kJ/mol  (ring opening)
→ Br.N#CC1=NC1: barrier 207 ± 2 kJ/mol, energy change +105 ± 2 kJ/mol  (loss of hydrogen bromide)
→ N#CC(=N)CBr: barrier 221 ± 9 kJ/mol, energy change -83 ± 2 kJ/mol
→ BrC1=NC12CN2: barrier 265 ± 2 kJ/mol, energy change +184 ± 2 kJ/mol
→ BrN=C=C1CN1: barrier 278 ± 9 kJ/mol, energy change +214 ± 2 kJ/mol  ([1,3] shift of a group)

CBC(=S)C(C)O
→ CB1S[C@H]1[C@@H](C)O: barrier 115 ± 2 kJ/mol, energy change -93 ± 2 kJ/mol
→ CBO.CC=C=S: barrier 135 ± 2 kJ/mol, energy change -50 ± 2 kJ/mol
→ CB[C@]1(S)O[C@@H]1C: barrier 205 ± 2 kJ/mol, energy change +68 ± 2 kJ/mol
→ C[B-]1=C(C(C)O)[SH+]1: barrier 220 ± 9 kJ/mol, energy change +45 ± 2 kJ/mol
→ CB/C(S)=C(/C)O: barrier 248 ± 2 kJ/mol, energy change -33 ± 2 kJ/mol  ([1,3] hydrogen shift)
→ CBOC(C)C=S: barrier 264 ± 2 kJ/mol, energy change -112 ± 2 kJ/mol

C=CC(N)(S)OC
→ C=CC(=N)OC.S: barrier 121 ± 2 kJ/mol, energy change +10 ± 2 kJ/mol  (loss of hydrogen sulfide)
→ C=CC(=S)OC.N: barrier 131 ± 2 kJ/mol, energy change -5 ± 2 kJ/mol  (loss of ammonia)
→ C=CC(N)=S.CO: barrier 142 ± 2 kJ/mol, energy change -5 ± 2 kJ/mol  (loss of methanol)
→ C=CC([NH3+])([S-])OC: barrier 151 ± 2 kJ/mol, energy change +74 ± 2 kJ/mol  ([1,3] hydrogen shift)
→ C/C=C(\N)S.C=O: barrier 191 ± 2 kJ/mol, energy change +33 ± 2 kJ/mol  (loss of formaldehyde)
→ C=CC(=N)S.CO: barrier 215 ± 2 kJ/mol, energy change +41 ± 2 kJ/mol  (loss of methanol)

CC(O)(P)OP.OCC1CO1
→ CC(=O)OP.OCC1CO1.P: barrier 189 ± 3 kJ/mol, energy change -19 ± 3 kJ/mol

C=C(COC)C(=O)Cl
→ C=C(C)C(=O)Cl.C=O: barrier 188 ± 2 kJ/mol, energy change +31 ± 2 kJ/mol  (loss of formaldehyde)
→ C=C(Cl)COC.[C-]#[O+]: barrier 283 ± 3 kJ/mol, energy change +57 ± 2 kJ/mol  (loss of carbon monoxide)
→ O/C(Cl)=C1\CCOC1: barrier 346 ± 2 kJ/mol, energy change +1 ± 2 kJ/mol
→ O=C(Cl)C1CCOC1: barrier 376 ± 2 kJ/mol, energy change -73 ± 2 kJ/mol

CCC#CC1(N)C=C[SiH2]C1
→ CC=C=C1[C@H]2C[SiH2]C[C@@]12N: barrier 228 ± 3 kJ/mol, energy change +57 ± 3 kJ/mol
→ C#CCC.NC1=CC=[SiH]C1: barrier 255 ± 3 kJ/mol, energy change +154 ± 3 kJ/mol
→ C#CCC.N=C1C=C[SiH2]C1: barrier 282 ± 3 kJ/mol, energy change +58 ± 3 kJ/mol
→ C=[SiH]/C=C\C(N)=C=CCC: barrier 309 ± 3 kJ/mol, energy change +127 ± 3 kJ/mol
→ C=C[SiH2]CC(=N)C#CCC: barrier 354 ± 3 kJ/mol, energy change +36 ± 3 kJ/mol
→ CCC#CC(=N)/C=C\[SiH2]C: barrier 400 ± 3 kJ/mol, energy change +18 ± 3 kJ/mol

C/C=N\C=N\CC(=O)NN
→ C/C=N\[C@H]1N=C[C@@H](NN)O1: barrier 285 ± 3 kJ/mol, energy change +65 ± 3 kJ/mol
→ C=NC/N=C\C.NN=C=O: barrier 339 ± 3 kJ/mol, energy change +156 ± 3 kJ/mol

C=CO/C=C/SC
→ C#CSC.CC=O: barrier 251 ± 2 kJ/mol, energy change +81 ± 2 kJ/mol  (loss of acetaldehyde)
→ C#C.CSCC=O: barrier 265 ± 2 kJ/mol, energy change +93 ± 2 kJ/mol  (loss of acetylene)

C=C=C1ON=C=NC1N=S
→ C=C=C=O.N#C/N=C\N=S: barrier 6 ± 9 kJ/mol, energy change -226 ± 9 kJ/mol  (retro-[4+2] cycloaddition)
→ N#C/N=C\N=[S+]\CC#C[O-]: barrier 56 ± 9 kJ/mol, energy change -261 ± 9 kJ/mol